Calculated reaction path (electronic energies, gas phase; ±0.6 kcal/mol)

COCc1ccc(C#N)cc1 → C=C1C=CC(C#N)=CC1.C=O (loss of formaldehyde)

Start (Å)
C -1.61 2.47 0.36
O -1.07 1.94 1.55
C -1.17 0.53 1.60
C -0.24 -0.16 0.64
C 1.06 0.30 0.48
C 1.94 -0.33 -0.39
C 1.51 -1.45 -1.10
C 2.41 -2.11 -2.00
N 3.14 -2.64 -2.73
C 0.21 -1.93 -0.95
C -0.66 -1.28 -0.09
H -1.50 3.55 0.41
H -1.09 2.09 -0.52
H -2.67 2.22 0.28
H -0.92 0.25 2.62
H -2.21 0.22 1.41
H 1.38 1.18 1.03
H 2.95 0.03 -0.51
H -0.12 -2.79 -1.52
H -1.68 -1.64 0.02

Saddle point (Å), 65.2 kcal/mol above the start
C -1.83 1.71 -0.23
O -1.61 1.96 1.00
C -0.95 0.37 2.08
C -0.12 -0.17 1.12
C 1.27 0.14 1.06
C 2.03 -0.24 -0.01
C 1.43 -0.95 -1.10
C 2.26 -1.42 -2.17
N 2.95 -1.79 -3.02
C 0.09 -1.21 -1.12
C -0.76 -0.69 -0.07
H -1.22 2.22 -0.98
H -1.27 0.46 -0.51
H -2.85 1.45 -0.54
H -0.54 0.94 2.90
H -1.96 0.01 2.20
H 1.73 0.65 1.89
H 3.09 -0.03 -0.04
H -0.35 -1.77 -1.94
H -1.71 -1.19 0.07

Product (Å), 38.4 kcal/mol from the start
C -2.17 2.80 -0.01
O -2.08 2.77 1.20
C -0.76 -0.07 2.17
C -0.10 -0.23 1.02
C 1.30 0.14 0.88
C 2.05 -0.31 -0.14
C 1.46 -1.21 -1.14
C 2.34 -1.84 -2.08
N 3.06 -2.34 -2.84
C 0.14 -1.45 -1.17
C -0.78 -0.75 -0.23
H -1.36 3.19 -0.64
H -1.20 0.11 -0.78
H -3.07 2.43 -0.52
H -0.28 0.38 3.03
H -1.79 -0.36 2.28
H 1.75 0.74 1.67
H 3.10 -0.07 -0.22
H -0.27 -2.12 -1.91
H -1.63 -1.38 0.03

Bond lengths, start to saddle to product (Å; atoms in order): C1–H13 1.09, 1.39, 2.96; O2–C3 1.41, 2.03, 3.27; C11–H13 3.42, 1.34, 1.10


CC1=NC(=O)OC(C)C1 → C=C(C)N=C=O.CC=O (retro-[4+2] cycloaddition)

Start (Å)
C 0.58 1.55 2.11
C 0.47 1.00 0.73
N 1.29 1.40 -0.17
C 1.11 0.92 -1.50
O 1.49 1.55 -2.44
O 0.50 -0.27 -1.69
C 0.00 -1.00 -0.56
C -0.99 -2.01 -1.09
C -0.59 -0.02 0.43
H 1.39 2.27 2.17
H 0.75 0.74 2.82
H -0.36 2.03 2.39
H 0.85 -1.51 -0.09
H -0.50 -2.65 -1.82
H -1.82 -1.49 -1.58
H -1.38 -2.62 -0.28
H -1.47 0.47 -0.01
H -0.91 -0.52 1.34

Saddle point (Å), 48.9 kcal/mol above the start
C 0.76 1.18 2.05
C 0.19 1.12 0.67
N 0.86 1.78 -0.28
C 0.84 1.55 -1.52
O 0.93 1.87 -2.63
O 0.78 -0.43 -1.58
C 0.26 -1.05 -0.60
C -0.84 -2.05 -0.89
C -0.87 0.29 0.36
H 1.73 1.67 2.05
H 0.86 0.18 2.46
H 0.09 1.74 2.71
H 0.91 -1.34 0.24
H -0.37 -2.91 -1.37
H -1.57 -1.63 -1.58
H -1.33 -2.40 0.02
H -1.46 0.50 -0.52
H -1.38 -0.22 1.17

Product (Å), 24.6 kcal/mol from the start
C 0.42 1.36 2.25
C -0.18 1.23 0.89
N 0.45 2.04 -0.06
C 0.35 2.20 -1.25
O 0.35 2.49 -2.38
O 1.10 -0.54 -1.76
C 0.91 -1.51 -1.07
C -0.25 -2.45 -1.23
C -1.22 0.44 0.60
H 1.48 1.08 2.22
H -0.09 0.72 2.97
H 0.36 2.39 2.59
H 1.62 -1.76 -0.26
H 0.13 -3.44 -1.47
H -0.91 -2.10 -2.01
H -0.78 -2.53 -0.28
H -1.63 0.38 -0.40
H -1.68 -0.15 1.38

Changing bonds at start, saddle and product (Å; atoms numbered as listed): C4–O6 1.36, 1.98, 2.89; C7–C9 1.51, 1.99, 3.34


CC1=CCC(N)=N1 → CC1=NC(=N)CC1 ([1,5] hydrogen shift)

Start (Å)
C 1.60 -0.47 -1.74
C 0.58 -0.31 -0.67
C -0.25 -1.23 -0.14
C -1.07 -0.54 0.91
C -0.51 0.86 0.79
N -0.91 1.88 1.61
N 0.42 0.98 -0.09
H 2.59 -0.21 -1.37
H 1.62 -1.50 -2.11
H 1.38 0.20 -2.57
H -0.33 -2.26 -0.42
H -2.15 -0.56 0.70
H -0.92 -0.93 1.91
H -1.84 1.83 1.98
H -0.61 2.79 1.33

Saddle point (Å), 86.1 kcal/mol above the start
C 1.40 -0.28 -1.63
C 0.57 -0.07 -0.40
C -0.68 -0.72 -0.10
C -0.74 -0.56 1.43
C -0.23 0.83 1.27
N -1.27 1.64 1.05
N 0.86 0.92 0.45
H 2.45 -0.31 -1.36
H 1.12 -1.19 -2.14
H 1.26 0.56 -2.31
H -0.91 -1.66 -0.59
H -1.72 -0.57 1.88
H -0.05 -1.26 1.92
H -1.53 0.73 0.11
H -0.95 2.46 0.55

Product (Å), 0.3 kcal/mol from the start
C 1.21 -0.14 -1.84
C 0.42 0.06 -0.59
C -0.55 -0.99 -0.08
C -1.10 -0.33 1.19
C -0.36 0.99 1.24
N -0.50 1.86 2.14
N 0.52 1.12 0.12
H 2.27 -0.07 -1.62
H 1.01 -1.10 -2.30
H 0.97 0.65 -2.56
H -0.03 -1.93 0.10
H -2.17 -0.16 1.15
H -0.88 -0.91 2.08
H -1.32 -1.19 -0.83
H 0.10 2.65 1.94

Changing bonds at start, saddle and product (Å; atoms numbered as listed): N6–H14 1.00, 1.34, 4.34; C3–H14 4.05, 1.70, 1.09